Lowest calculated barriers found (gas phase, no zero-point energy; reactants and products apart; closed-shell steps only)

**COC(=O)c1cccs1**
→ COC1=C2SC=CC2O1: Ea = 323 ± 3 kJ/mol, ΔE = 302 ± 3 kJ/mol  (ring closure (ring of 4))
→ C=O.O=C=C1CC=CS1: Ea = 355 ± 3 kJ/mol, ΔE = 263 ± 3 kJ/mol  (loss of formaldehyde)
→ C=O.O[C]c1cccs1: Ea = 427 ± 3 kJ/mol, ΔE = 359 ± 3 kJ/mol  (loss of formaldehyde)
→ COC(=O)C=C=CC=S: Ea = 460 ± 3 kJ/mol, ΔE = 204 ± 3 kJ/mol
→ C=C=CC(=S)C(=O)OC: Ea = 467 ± 3 kJ/mol, ΔE = 219 ± 3 kJ/mol

* * *

**Sc1cccs1**
→ C1=C[C@H]2S[C@H]2S1: Ea = 212 ± 9 kJ/mol, ΔE = 65 ± 2 kJ/mol
→ S=C1CC=CS1: Ea = 222 ± 2 kJ/mol, ΔE = 36 ± 2 kJ/mol
→ [S-]c1ccc[sH+]1: Ea = 271 ± 2 kJ/mol, ΔE = 195 ± 2 kJ/mol  ([1,3] hydrogen shift)
→ S=CC=C=CS: Ea = 328 ± 2 kJ/mol, ΔE = 195 ± 2 kJ/mol

* * *

**CNCPNC.OC(=S)C1CN1**
→ CNPCN(C)S[C@H](O)[C@H]1CN1: Ea = 237 ± 4 kJ/mol, ΔE = 0 ± 4 kJ/mol  (addition)